Lowest calculated barriers found (electronic energies, gas phase; reactants and products apart; from a machine-learned potential, ±1.2 kJ/mol)

**O=CBr.[SiH4]**
  C=O.[SiH3]Br   barrier 145 kJ/mol, reaction energy -97 kJ/mol
  [SiH3]OCBr   barrier 158 kJ/mol, reaction energy -158 kJ/mol  (addition)
  Br.O=C[SiH3]   barrier 185 kJ/mol, reaction energy 16 kJ/mol